Computed reactions and their energies (gas phase, no zero-point energy; products apart; closed-shell steps only)

{"reactant": "CCCCC(=O)CC(C)C", "reactions_kcal_mol": [{"product": "C=C(O)CC(C)C.C=CC", "reaction_energy": 34.5, "error": 0.4, "type": "loss of propene"}, {"product": "CC(C)C.CCCC=C=O", "reaction_energy": 29.1, "error": 0.4}]}

{"reactant": "CC1(C)BOC(F)=C1C=S", "reactions_kcal_mol": [{"product": "CC1(C)BOC2(F)SC=C12", "reaction_energy": 15.3, "error": 0.7, "type": "ring closure (ring of 4)"}, {"product": "C[C@]12BO[C@H](F)[C@@]1(C=S)C2", "reaction_energy": 1.7, "error": 0.7}, {"product": "CC1(C)B=[O+]C(F)/C1=C/[S-]", "reaction_energy": 58.0, "error": 2.1, "type": "hydrogen shift"}]}

{"reactant": "CN1SC(OC#CN)N1S", "reactions_kcal_mol": [{"product": "C[NH+]1SC(OC#CN)N1[S-]", "reaction_energy": 17.4, "error": 0.7, "type": "[1,3] hydrogen shift"}, {"product": "CN1S[C@H]2O[C@@H]([C]N)SN21", "reaction_energy": 11.8, "error": 0.7}, {"product": "CN([S-])/[N+](S)=C\\OC#CN", "reaction_energy": 30.5, "error": 2.1, "type": "ring opening"}, {"product": "C/N=N\\S.NC#COC=S", "reaction_energy": -5.6, "error": 0.7, "type": "retro-[2+2] cycloaddition"}]}

{"reactant": "C=NCOC(C)N", "reactions_kcal_mol": [{"product": "C=NCN.CC=O", "reaction_energy": 10.4, "error": 0.5, "type": "loss of acetaldehyde"}, {"product": "C=NC.CC(N)=O", "reaction_energy": -10.7, "error": 0.5}, {"product": "CC1NCNCO1", "reaction_energy": -16.2, "error": 0.5}, {"product": "C=CN.C=NCO", "reaction_energy": 19.3, "error": 0.5}, {"product": "C=NCO.CC=N", "reaction_energy": 16.3, "error": 0.5}, {"product": "C=COCN=C.N", "reaction_energy": 19.2, "error": 0.5, "type": "loss of ammonia"}, {"product": "C.C=NCOC=N", "reaction_energy": 9.4, "error": 0.5, "type": "loss of methane"}]}